Calculated reaction energies (electronic energies, gas phase; reactants and products apart; closed-shell steps only; machine-learned potential)

Reactant: C[C@@]1(S)OC[C@H]1N
Product: CC(=S)C(N)CO
Reaction energy: -9.6 ± 0.5 kcal/mol

Reactant: C[C@@]1(S)OC[C@H]1N
Product: C/C(S)=C\N.C=O
Reaction energy: +10.9 ± 0.5 kcal/mol

Reactant: C[C@@]1(S)OC[C@H]1N
Product: C=C1OCC1N.S
Reaction energy: +22.1 ± 0.5 kcal/mol

* * *

Reactant: S=C=C=C1C[SiH2]S1
Product: [S+]#CC#CC[SiH2][S-]
Reaction energy: +33.0 ± 0.5 kcal/mol

Reactant: S=C=C=C1C[SiH2]S1
Product: S=C=C1[SiH2]CC1=S
Reaction energy: +3.1 ± 0.5 kcal/mol

Reactant: S=C=C=C1C[SiH2]S1
Product: [S+]#C/C=C1/C[SiH-]S1
Reaction energy: +17.4 ± 0.6 kcal/mol

* * *

Reactant: CC(C)(C)C1CN=NN1
Product: CC(=N)C(C)(C)C.N#N
Reaction energy: -48.3 ± 0.6 kcal/mol

Reactant: CC(C)(C)C1CN=NN1
Product: C=CC(C)(C)C.[N-]=[N+]=N
Reaction energy: +25.8 ± 0.6 kcal/mol

Reactant: CC(C)(C)C1CN=NN1
Product: CC(C)(C)C1C=[NH+][N-]N1
Reaction energy: +32.6 ± 0.6 kcal/mol

Reactant: CC(C)(C)C1CN=NN1
Product: CC(C)(C)C1=[NH+]N[N-]C1
Reaction energy: +62.0 ± 2.1 kcal/mol

* * *

Reactant: CCOC(Br)C#CCNN
Product: CCOC=C=C(Br)CNN
Reaction energy: -1.7 ± 0.7 kcal/mol

Reactant: CCOC(Br)C#CCNN
Product: Br.CCOC=C=C=CNN
Reaction energy: +18.8 ± 0.8 kcal/mol

Reactant: CCOC(Br)C#CCNN
Product: CC=O.NNCC=C=CBr
Reaction energy: +5.3 ± 0.7 kcal/mol

Reactant: CCOC(Br)C#CCNN
Product: CCOC(Br)C#CC=N.N
Reaction energy: -11.5 ± 0.7 kcal/mol

* * *

Reactant: C=N/C(N)=C(\C)SC
Product: C=C(SC)/C(N)=N\C
Reaction energy: -3.3 ± 0.6 kcal/mol

Reactant: C=N/C(N)=C(\C)SC
Product: C.C=NC(=N)C(C)=S
Reaction energy: +14.2 ± 0.6 kcal/mol

Reactant: C=N/C(N)=C(\C)SC
Product: CSC1CCN=C1N
Reaction energy: -23.9 ± 0.6 kcal/mol

Reactant: C=N/C(N)=C(\C)SC
Product: C=[S+][C-](C)/C(N)=N/C
Reaction energy: +22.9 ± 0.6 kcal/mol

Reactant: C=N/C(N)=C(\C)SC
Product: CSC1=C(N)NCC1
Reaction energy: -15.8 ± 0.6 kcal/mol

* * *

Reactant: C=C(Cl)OC(C)C1=CC1
Product: C/C=C1\CC1CC(=O)Cl
Reaction energy: -43.0 ± 0.6 kcal/mol

Reactant: C=C(Cl)OC(C)C1=CC1
Product: C/C=C1/CC1CC(=O)Cl
Reaction energy: -43.2 ± 0.6 kcal/mol

Reactant: C=C(Cl)OC(C)C1=CC1
Product: C[C@@H]1O[C@](C)(Cl)C12C=C2
Reaction energy: -9.4 ± 0.6 kcal/mol

* * *

Reactant: O/C=C(/O)CCl.O=C=NC#CF
Product: O=C=N/C=C(\F)C(O)(C=O)CCl
Reaction energy: -71.9 ± 0.8 kcal/mol

Reactant: O/C=C(/O)CCl.O=C=NC#CF
Product: O=C=N/C(=C\F)C(O)C(=O)CCl
Reaction energy: -73.3 ± 0.8 kcal/mol

Reactant: O/C=C(/O)CCl.O=C=NC#CF
Product: O=C(CCl)C(O)O/C=N/C#CF
Reaction energy: -11.0 ± 0.8 kcal/mol

* * *

Reactant: C#CC1([SiH2]C=O)CCPO1
Product: C=C=C(CCP=O)[SiH2]C=O
Reaction energy: -8.9 ± 0.7 kcal/mol

Reactant: C#CC1([SiH2]C=O)CCPO1
Product: C(=CC1O[SiH2]1)=C1CCPO1
Reaction energy: -8.5 ± 0.7 kcal/mol

Reactant: C#CC1([SiH2]C=O)CCPO1
Product: C#CC12CCP(OC[SiH2]1)O2
Reaction energy: -32.9 ± 0.7 kcal/mol

Reactant: C#CC1([SiH2]C=O)CCPO1
Product: C#C[C@@]12CCP(O1)[C@H](O)[SiH2]2
Reaction energy: -16.3 ± 0.7 kcal/mol

Reactant: C#CC1([SiH2]C=O)CCPO1
Product: C#C/C(=C\CPO)[SiH2]C=O
Reaction energy: +0.5 ± 0.7 kcal/mol

Reactant: C#CC1([SiH2]C=O)CCPO1
Product: C=C1[C@@H]2C[C@@]1([SiH2]C=O)OP2
Reaction energy: +2.3 ± 0.7 kcal/mol